Addition, calculated (electronic energies, gas phase; relative to separate molecules; closed-shell steps only)

reaction energy in eV
C/C=C\C(F)F.c1ccoc1 → C=C[C@H](C(F)F)[C@@H]1C=COC1: -0.20 ± 0.03
C=C/C=C/C1CC1.CO → C=CCC(CO)C1CC1: -0.83 ± 0.02
BC.C#C/C=C/C=C → C=CCC=C=CBC: -1.54 ± 0.02
BO.C/C=C/CC(C)=O → BOC(C)CCC(C)=O: -0.75 ± 0.03
C#N.C=C(C)c1cccs1 → C=C(CC=N)c1cccs1: -0.28 ± 0.03
COC1SSS1.O=COC#CO → COC1SS[S+]1/C(=C\[O-])OC=O: -1.73 ± 0.04
C=C/C=C/CC.C=P → CCC=C=CCPC: -0.69 ± 0.02
C=C/C=C/P(C)C.[SiH4] → CP(C)C/C=C/C[SiH3]: -1.20 ± 0.02
C=C(C)C(F)F.P → CC(CP)C(F)F: -1.06 ± 0.02
BO.C=C(C)C → CC(C)=C[BH2-][OH2+]: +0.88 ± 0.02
C#N.C=C(C)C(C)(C)C → C=C(CC=N)C(C)(C)C: -0.34 ± 0.03
C/C=C/c1ccco1.CNC → C/C=C/C1=CC(N(C)C)CO1: -0.14 ± 0.03
C/C=C/C(C)=O.CS → CC(=O)CC(C)CS: -0.95 ± 0.02
BC.C=C/C=C/CCl → C=CC(BC)CCCl: -1.28 ± 0.02
C/C=C/S(C)=O.C=COC → [CH2-][S+](/C=C/C)OC(C)OC: +0.38 ± 0.03